Computed reactions, easiest found (gas phase, no zero-point energy; products apart; from a machine-learned potential, ±0.8 kcal/mol)

Reactant: COC(C)(C)C(Cl)(C#N)CO
Product: C=O.COC(C)(C)C(Cl)=C=N
Barrier: 53.9 kcal/mol
Reaction energy: 45.2 kcal/mol

Reactant: COC(C)(C)C(Cl)(C#N)CO
Product: COC(C)(C)/C(C#N)=C\O.Cl
Barrier: 59.4 kcal/mol
Reaction energy: 1.6 kcal/mol

Reactant: COC(C)(C)C(Cl)(C#N)CO
Product: COC(C)(C)C1(Cl)COC1=N
Barrier: 80.2 kcal/mol
Reaction energy: 9.0 kcal/mol

Reactant: COC(C)(C)C(Cl)(C#N)CO
Product: C=O.COC(C)(C)C(Cl)C#N
Barrier: 93.9 kcal/mol
Reaction energy: 19.8 kcal/mol